Easiest reactions found, calculated (electronic energies, gas phase; reactants and products apart; closed-shell steps only)

product, reaction energy, barrier (kJ/mol)

CC1(S)C=CN1.N#CCN1OS1
C[C@]1(S)N=C[C@H]1/N=C/CN1OS1	-49 ± 4	187 ± 4

CBN1CC1
C=[N+]1C[BH-]1C	80 ± 2	212 ± 2
CB=NCC	-96 ± 2	250 ± 2
C[BH2-][N+]1=CC1	197 ± 1	267 ± 1
C=C.CB=N	-5 ± 2	281 ± 2
CB[NH+]1[CH-]C1	225 ± 2	306 ± 2
B=NCCC	-48 ± 1	372 ± 2

C#CC(O)(O)O.O=C(O)Br
C=C(OC(=O)Br)C(O)(O)O	-136 ± 3	105 ± 3
O=C(Br)O/C=C/C(O)(O)O	-134 ± 3	117 ± 3
C#CC(O)(O)OC(=O)Br.O	2 ± 3	215 ± 3

C=C[C@H]1C[C@@H](C)O[Si@@H](N)C1
C=CC[C@H](C=C)C[Si@H](N)O	52 ± 3	282 ± 3
C=CC(C[SiH2]N)CC(C)=O	173 ± 3	293 ± 3
C[C@@H]1CC2(CC2)C[Si@H](N)O1	16 ± 3	301 ± 3
C=C(C)O[SiH](N)C/C=C/C	55 ± 3	403 ± 3

C=CC(CO)CC(=C)C
C=C(C)CC/C=C/CO	-6 ± 2	147 ± 2
C=C(C)C/C=C/C.C=O	70 ± 2	180 ± 2
C=C1C[C@H](CO)[C@H](C)C1	-69 ± 2	212 ± 2
C=CC1COC(C)(C)C1	-60 ± 2	218 ± 2
C=C(C)C[C@H]1CO[C@@H]1C	19 ± 2	283 ± 2
C=C(C)CC1CCOC1	-39 ± 2	321 ± 2

CC[C@H]1SC[C@H]1OC
C/C=C/C(CS)OC	15 ± 2	253 ± 9
C=COC.CCC=S	103 ± 2	256 ± 9
C=S.CC/C=C\OC	133 ± 2	257 ± 9
CC/C=C(/CS)OC	14 ± 2	368 ± 2

N[C@H]1C[C@@H](CBr)O1
C=CN.O=CCBr	61 ± 2	179 ± 2
C=CCBr.NC=O	-11 ± 2	224 ± 2
N[C@H]1CC[C@@H](Br)O1	-82 ± 2	276 ± 2
NC(O)C/C=C/Br	-14 ± 2	280 ± 2

FC1COOC=N1
C=O.O=C/N=C/F	-142 ± 2	71 ± 2

CC(C)=C(F)Cl.Oc1cnsc1
CC(C)[C@](F)(Cl)[C@@H]1SN=CC1=O	-80 ± 4	144 ± 4
C=C(C)[C@](F)(Cl)[C@H]1NSC=C1O	25 ± 4	187 ± 4
C=C(C)[C@](F)(Cl)[C@@]1(O)C=NSC1	-17 ± 4	195 ± 4
CC(C)C(F)(Cl)Oc1cnsc1	-103 ± 4	210 ± 4
CC(C)(Oc1cnsc1)C(F)Cl	-69 ± 4	215 ± 4

CC1=C(S)[C@H]2C[C@@H]12
CC1=CCC=C1S	-181 ± 2	125 ± 9
CC1=CC(C)C1=S	-103 ± 2	202 ± 9
CC1=CCCC1=S	-211 ± 2	205 ± 2

C/C=C1\CN1S.CN1NC1N
C/C=C1\CN1SNC.N=CN	-161 ± 3	115 ± 3

C=CNN(C)N
CC=N.CN=N	-32 ± 2	125 ± 2
C=C/N=N/C.N	-47 ± 2	207 ± 2
C/C=N/N(C)N	-36 ± 2	260 ± 2